Isomers, calculated energies in kcal/mol (electronic energies, gas phase; best shapes found; ±0.6 kcal/mol)

NC1=C(S)CCC1 < N=C1CCCC1S < [NH2+]=C1CCCC1[S-] < CCCC(S)=C=N < N=C1CCC[C-]1[SH2+]
0.0, 2.0, 19.6, 27.5, 58.0

O=C=C1BCNC1 < O=C=C1[BH2-]C[NH+]=C1 < O=C=C1[BH2-]C=[NH+]C1 < OC1=C2CNCB12
0.0, 8.1, 15.5, 49.4

CNN(C)C1OCC1=S < CNN(C)C1C=C(S)O1 < CNN(C)[C@H]1O[C@H]2S[C@H]21
0.0, 3.7, 8.4

C[C@]1(Br)OCN[C@@H]1Cl < C/C(Br)=C(/Cl)NCO < C=C(Br)C(Cl)NCO
0.0, 14.9, 17.1

CS[C@H]1CCC(=S)[C@@]1(N)CO < CS[C@H]1COC[C@]1(N)C(C)=S < CSCCOCC(=N)C(C)=S < C=C(SC)C(N)(CO)C(C)=S < COCC(SC)C(=N)C(C)=S
0.0, 11.5, 20.8, 21.5, 24.1

CCN1P[C@H](N)N[C@@H]1C < C[C@H]1N[C@@H](N)[C@H](C)N1P < CCN(P)C(C)/N=C/N
0.0, 0.5, 7.1